Calculated reactions, lowest barriers found (electronic energies, gas phase; relative to separate molecules; products apart, ions in contact; closed-shell steps only)

From C1CN=NOC1.NC(=S)N=O
* NC(S)(N=O)N1N=CCCO1, ΔE -0.03 ± 0.03 eV   Ea = 1.49 ± 0.04 eV  (addition)

From C=P(C)(C)C.COS(=O)(=O)OC
* CC[P+](C)(C)C.COS(=O)(=O)[O-], ΔE -2.33 ± 0.04 eV   Ea = 0.47 ± 0.04 eV  (substitution at carbon)

From CSC1C=CS1.N/N=C1/C2=CC21
* CS[C@H]1SC[C@@H]1N/N=C1/C2=C[C@H]21, ΔE -0.87 ± 0.04 eV   Ea = 2.30 ± 0.04 eV  (addition)

From CSC1(Cl)CCOC1
* CSC1=COCC1.Cl, ΔE 0.60 ± 0.02 eV   Ea = 1.62 ± 0.03 eV  (loss of hydrogen chloride)
* CS[C@H]1CCO[C@H]1Cl, ΔE -0.16 ± 0.02 eV   Ea = 2.64 ± 0.02 eV
* CS[C@H]1COC[C@H]1Cl, ΔE 0.10 ± 0.02 eV   Ea = 2.93 ± 0.03 eV
* C=CC(Cl)(CO)SC, ΔE 0.42 ± 0.03 eV   Ea = 3.51 ± 0.02 eV

From CC(C)([SiH3])P.N/C=C\c1nosso1
* CC(C)([SiH3])PC(CN)c1nosso1, ΔE -0.57 ± 0.04 eV   Ea = 2.33 ± 0.04 eV  (addition)
* CC(C)(P)[SiH2]N1OSSO/C1=C\CN, ΔE -0.62 ± 0.04 eV   Ea = 2.45 ± 0.04 eV  (addition)

From CO.COS(=O)(=O)OCC(F)(F)F
* COS(=O)(=O)OC.OCC(F)(F)F, ΔE -0.26 ± 0.04 eV   Ea = 2.64 ± 0.04 eV
* COS(=O)(O)(OC)OCC(F)(F)F, ΔE 2.15 ± 0.04 eV   Ea = 2.66 ± 0.04 eV  (addition)
* COS(=O)(O)(CO)OCC(F)(F)F, ΔE 1.55 ± 0.04 eV   Ea = 4.36 ± 0.05 eV  (addition)

From C=C1CC1(BC)CF
* CBCC1=C(CF)C1, ΔE 0.76 ± 0.02 eV   Ea = 0.88 ± 0.02 eV  ([1,3] shift of a group)

From C=CCC1(N)CCOC1
* C=CC.NC1=CCOC1, ΔE 0.87 ± 0.03 eV   Ea = 2.76 ± 0.03 eV  (loss of propene)
* C=C/C=C1/CCOC1.N, ΔE 0.51 ± 0.03 eV   Ea = 2.92 ± 0.03 eV  (loss of ammonia)
* C[C@H]1C[C@]2(CCOC2)N1, ΔE 0.21 ± 0.03 eV   Ea = 3.24 ± 0.03 eV
* C=CCC(=N)COCC, ΔE 0.38 ± 0.03 eV   Ea = 4.11 ± 0.03 eV
* N[C@]12CCC[C@H]1COC2, ΔE -0.80 ± 0.03 eV   Ea = 4.36 ± 0.03 eV

From C/C(O)=C\CP
* C=CC(C)(O)P, ΔE 0.28 ± 0.02 eV   Ea = 2.16 ± 0.02 eV  ([1,3] shift of a group)
* C=CC(=C)O.P, ΔE 1.01 ± 0.02 eV   Ea = 2.48 ± 0.09 eV
* CC(=O)CCP, ΔE -0.48 ± 0.02 eV   Ea = 2.50 ± 0.02 eV  ([1,3] hydrogen shift)
* C=C=CCP.O, ΔE 1.29 ± 0.02 eV   Ea = 3.60 ± 0.02 eV  (loss of water)

From NCC1COCOC1=O
* NCC1=C(O)OCOC1, ΔE 0.68 ± 0.03 eV   Ea = 2.24 ± 0.03 eV
* NCC(C=O)COC=O, ΔE 0.24 ± 0.03 eV   Ea = 2.89 ± 0.03 eV
* NCC(=C=O)COCO, ΔE 1.36 ± 0.03 eV   Ea = 3.34 ± 0.03 eV
* CC(CN)C(=O)OC=O, ΔE -0.43 ± 0.03 eV   Ea = 4.06 ± 0.09 eV
* NCC1COCO1.[C-]#[O+], ΔE 0.93 ± 0.03 eV   Ea = 4.42 ± 0.03 eV  (loss of carbon monoxide)

From CC#CC(O)=S.O=C1N2CC12Br
* CC1=C=C(O)SO[C@]12N1C[C@@]12Br, ΔE 0.72 ± 0.04 eV   Ea = 1.87 ± 0.04 eV  ([4+2] cycloaddition)
* CC(=C=C(O)S)[C@H]1N2C(=O)[C@]12Br, ΔE -0.40 ± 0.04 eV   Ea = 2.60 ± 0.04 eV  (addition)

From C=C[BH-]1[SH+]C1P.SSC/N=C/Br
* PC1[SH+][BH-]1CCC(Br)/N=C\SS, ΔE -1.19 ± 0.04 eV   Ea = 1.41 ± 0.04 eV  (addition)